CC(=O)C[SiH2]Cl with 10 partners: lowest computed barriers found (gas phase, electronic energies; reactants and products apart; closed-shell steps only; machine-learned potential, ±0.7 kcal/mol)

barrier and reaction energy in kcal/mol
formonitrile oxide → C=C(C)O/C=N\O[SiH2]Cl   10   -33
ammonia → CC(=O)C[SiH2]N.Cl   14   12
phosphaethene → C=C(C[SiH2]Cl)OPC   25   -22
phenol → C[C@@](O)(C[SiH2]Cl)[C@@H]1C=CC=CC1=O   26   6
N,N-dimethylvinylamine → CC(=O)C[SiH](Cl)CCN(C)C   27   -30
1-methoxybutadiene → CO[C@@H]1C=CC[C@@](C)(C[SiH2]Cl)O1   29   -25
hydrogen bromide → CC(=O)C[SiH](Cl)Br.[H][H]   31   -19
furan → C[C@@]1(C[SiH2]Cl)O[C@@H]2C=C[C@H]1O2   33   8
hydroxylamine → CC(=O)C[SiH](Cl)ON.[H][H]   33   -23
trimethylamine → C.CC(=O)C[SiH](Cl)N(C)C   73   -34